Calculated reactions, lowest barriers found (gas phase, electronic energies; products apart)

From C[C@H](Br)[C@@]1(F)CCN1
→ CC(Br)C1=NCC1.F: activation energy 1.72 ± 0.02 eV   reaction energy +0.63 ± 0.02 eV  (loss of hydrogen fluoride)
→ CC(Br)C1=CCN1.F: activation energy 2.09 ± 0.02 eV   reaction energy +1.01 ± 0.02 eV  (loss of hydrogen fluoride)
→ C=C.CC(Br)C(=N)F: activation energy 2.86 ± 0.09 eV   reaction energy +0.58 ± 0.02 eV  (retro-[2+2] cycloaddition)
From O=C=CO/N=C\S
→ O=CC(=O)/N=C\S: activation energy 0.90 ± 0.09 eV   reaction energy -2.33 ± 0.02 eV  ([1,3] shift of a group)
→ O=CC1ON1C=S: activation energy 2.07 ± 0.03 eV   reaction energy +0.30 ± 0.02 eV
→ O=C=CS/C=N\O: activation energy 2.49 ± 0.09 eV   reaction energy -0.63 ± 0.02 eV
From NNC1C/C1=C(/O)CS
→ NN[C@H]1C[C@H]1[C@@]1(O)CS1: activation energy 1.70 ± 0.03 eV   reaction energy -0.62 ± 0.03 eV
→ CC(=C/NN)/C(O)=C/S: activation energy 1.78 ± 0.03 eV   reaction energy -1.29 ± 0.03 eV
→ N/N=C/C/C=C(\O)CS: activation energy 2.66 ± 0.03 eV   reaction energy -1.38 ± 0.03 eV
→ C=C(O)C1=CC1NN.S: activation energy 2.77 ± 0.09 eV   reaction energy +1.31 ± 0.03 eV  (loss of hydrogen sulfide)
From C[C@]12CN=CC[C@@H]1C2
→ CC1=CN=CCCC1: activation energy 1.73 ± 0.09 eV   reaction energy -1.65 ± 0.03 eV
→ CC1CC=CC=NC1: activation energy 1.78 ± 0.09 eV   reaction energy -1.58 ± 0.02 eV
→ CC1C=CCC=NC1: activation energy 1.88 ± 0.03 eV   reaction energy -1.47 ± 0.02 eV